Isomers, calculated energies in eV (electronic energies, gas phase; best shapes found; machine-learned potential)

CC(=O)C1(C=O)CCCNO1  0.00
O=C[C@@]1([C@@H]2CO2)CCCNO1  1.11 ± 0.03
O[C@@H]1N2CCC[C@@]1([C@@H]1CO1)O2  1.63 ± 0.03
O=C=C(CCCNO)C1CO1  1.76 ± 0.03
O=NCCC/C(=C\O)C1CO1  2.13 ± 0.03

O=C(O)Cc1ccc(C(F)F)[nH]1  0.00
O=C(O)CC1C=CC(C(F)F)=N1  0.69 ± 0.04
OC1(O)CC2=CC=C(C(F)F)N21  1.82 ± 0.04
[O-]/C(O)=C\C1C=CC(C(F)F)=[NH+]1  3.17 ± 0.09

ClCc1ccc[nH]1  0.00
ClCC1=NCC=C1  0.59 ± 0.02
ClCC1C=CC=N1  0.67 ± 0.02
Cl/C=C1/C=CCN1  0.82 ± 0.02

CS/C(C(C)=S)=C(/N)Br  0.00
CSC1=C(C)SNC1Br  0.00
CSC(C(=N)Br)C(C)=S  0.28 ± 0.03
CS/C=C(\C)S/N=C\Br  0.65 ± 0.03